Calculated barriers (gas phase, electronic energies)

**C=CCC(O)(O)OC(C)=O**

| product | barrier (kcal/mol) |
|---|---|
| C=CCC(=O)O.CC(=O)O | 38.3 ± 0.4 |
| C=CCC(=O)OC(C)=O.O | 52.2 ± 0.4 |
| C=CCC(O)(O)OC(=C)O | 78.5 ± 0.4 |
| CC(=O)OC1(O)CCCO1 | 79.4 ± 0.4 |
| C=CC.CC(=O)OC(=O)O | 84.6 ± 0.5 |

**C[Si](C)(C)CC(O)(O)c1ccc(F)cc1**

| product | barrier (kcal/mol) |
|---|---|
| C[Si](C)(C)CC(=O)c1ccc(F)cc1.O | 44.7 ± 1.1 |

**OC(O)(CCl)CC1CO1**

| product | barrier (kcal/mol) |
|---|---|
| O.O=C(CCl)CC1CO1 | 48.7 ± 0.6 |
| O=CCCC(O)(O)CCl | 54.5 ± 0.6 |
| OC[C@H]1C[C@](O)(CCl)O1 | 60.7 ± 0.7 |
| CC(=O)CC(O)(O)CCl | 65.3 ± 2.1 |
| OC/C=C\C(O)(O)CCl | 66.8 ± 0.6 |
| O.O/C(=C/C1CO1)CCl | 69.8 ± 0.6 |
| O.O/C(=C/Cl)CC1CO1 | 75.5 ± 0.6 |
| CCl.O=C(O)CC1CO1 | 81.8 ± 0.6 |
| CC1CO1.O=C(O)CCl | 85.8 ± 0.6 |